Loss of ethylene, calculated reaction energy (electronic energies, gas phase; products apart; closed-shell steps only; from a machine-learned potential, ±0.6 kcal/mol)

(reaction energy; kcal/mol)
C=C(C(O)O)N(C)CC → C/N=C(\C)C(O)O.C=C: +13.2
CCC1(C)CN=CC=C1C → C=C.CC1=C(C)CN=CC1: +27.2
CCCC1=CCC1(C)C → C=C.C=C1CCC1(C)C: +26.1
C=C(Cl)C(Br)CC → C/C(Cl)=C\Br.C=C: +28.0
C=CONC(C)C → C=C.CC(C)=[NH+][O-]: +14.5
C=C(Cl)[Si](C)(C)CC → C=C.CC(Cl)=[Si](C)C: +55.4
CCN(C(=N)Br)[SiH](C)O → C=C.C[SiH](O)/N=C(/N)Br: +20.8
C=C(N)[C@]1(CC)[C@H](C)N1C → C/C(N)=C1\C(C)N1C.C=C: +37.2
CCN(C)C=C(C)C → C=C.CNC=C(C)C: +19.9
CCSC1CC1 → C=C.CCC=S: +17.0
CCC1OCO/C1=N\N → C=C.NNC1=COCO1: +49.3
CCN(C(=N)Br)[SiH](C)O → C=C.C[SiH](O)NC(=N)Br: +19.0